Lowest calculated barriers found (gas phase, electronic energies; from a machine-learned potential, ±0.9 kcal/mol)

Reactant: C=CC1C(=C)[NH+]1[B-]1(C)C(=O)C1C
Product: C=CC1C(=C)[NH+]1B(C)/C([O-])=C\C
Reaction energy: 8.2 kcal/mol
Barrier: 11.9 kcal/mol